[1,3] hydrogen shift: 6 computed examples (electronic energies, gas phase; closed-shell steps only)

(reaction energy, barrier; kcal/mol)
CCC(=C=S)NC | CC/C(C=S)=N\C | -10.9 ± 0.5 | 47.5 ± 2.1
Cc1c[nH]c(=O)[nH]1 | Cc1c[nH]c(O)n1 | +8.7 ± 0.5 | 52.7 ± 0.5
Cc1c[nH]c(=O)[nH]1 | Cc1cnc(O)[nH]1 | +9.3 ± 0.5 | 53.3 ± 0.5
C=C(C)C(CC(C)=O)OC | C=C(O)CC(OC)C(=C)C | +13.0 ± 0.4 | 71.6 ± 0.4
C#C/C=C1\CCC(=O)C1(C)C | C#C/C=C1\CC=C(O)C1(C)C | +10.2 ± 0.4 | 75.3 ± 0.5
CC[C@@H](C=O)[C@@H](C=S)CC | CC/C(=C/O)C(C=S)CC | +6.1 ± 0.7 | 75.9 ± 0.7